Calculated relative energies of isomers, kcal/mol (gas phase, electronic energies; best shapes found; ±0.6 kcal/mol)

| isomer | energy |
|---|---|
| CCC(=O)[SiH2]F | 0.0 |
| C/C=C(\F)[SiH2]O | 16.9 |
| C/C=C(/F)[SiH2]O | 18.7 |
| CCC1(F)O[SiH2]1 | 42.6 |
| CC/C(F)=[O+]\[SiH2-] | 67.7 |

| isomer | energy |
|---|---|
| C/C=C/SC(=C=O)C1CN1 | 0.0 |
| CC(C=S)OC=C=CC=N | 13.8 |
| C[C@H](C=S)OC#C[C@@H]1CN1 | 38.6 |

| isomer | energy |
|---|---|
| C=C(Cl)/N=C/C(=S)CN | 0.0 |
| NC/C(S)=C1\CC(Cl)=N1 | 8.5 |
| C=C(Cl)N=C=C(S)CN | 14.9 |
| C/C(Cl)=N/[C]/C(S)=C/N | 18.1 |
| C=C(Cl)[NH+]=C=C([S-])CN | 35.0 |

| isomer | energy |
|---|---|
| CCC1=CC(N)CS1 | 0.0 |
| CCC(=S)CC(C)=N | 8.2 |
| C/C=C(\S)CC(C)=N | 8.8 |
| C=C(N)CC(=S)CC | 10.7 |
| C=C1CC(S)(CC)N1 | 23.1 |